Computed reactant, transition state and product (electronic energies, gas phase; machine-learned potential, ±0.03 eV)

CC(=O)CSC(C)(C)F → C[C-](C)[S+]1CC(C)(F)O1

Reactant (Å):
C 0.105 -2.729 0.582
C 1.266 -1.820 0.288
O 2.154 -2.115 -0.474
C 1.309 -0.500 1.054
S 1.395 0.947 -0.017
C -0.318 1.059 -0.600
C -0.340 2.080 -1.716
C -1.318 1.368 0.490
F -0.684 -0.178 -1.147
H 0.191 -3.639 -0.002
H -0.826 -2.215 0.347
H 0.091 -2.971 1.647
H 2.245 -0.479 1.614
H 0.489 -0.407 1.763
H 0.343 1.782 -2.508
H -0.046 3.057 -1.339
H -1.348 2.145 -2.119
H -2.319 1.388 0.060
H -1.097 2.336 0.932
H -1.300 0.611 1.272

Transition state (Å), 2.23 eV above it:
C -0.057 -2.885 0.862
C 0.785 -1.830 0.204
O 1.567 -2.067 -0.699
C 1.047 -0.553 1.033
S 1.434 0.685 -0.193
C 0.052 1.497 -0.509
C 0.103 2.339 -1.740
C -1.205 1.544 0.269
F -0.824 -0.893 -0.552
H -0.440 -3.541 0.086
H -0.885 -2.453 1.414
H 0.580 -3.465 1.535
H 1.953 -0.683 1.629
H 0.217 -0.249 1.658
H 1.101 2.399 -2.167
H -0.288 3.334 -1.540
H -0.555 1.855 -2.466
H -1.987 1.116 -0.356
H -1.431 2.594 0.470
H -1.175 0.976 1.187

Product (Å), at +1.73 eV:
C 0.423 -3.030 1.207
C 0.148 -1.727 0.502
O 0.798 -1.581 -0.675
C 0.522 -0.437 1.223
S 1.124 0.360 -0.285
C 0.062 1.518 -0.695
C 0.495 2.421 -1.816
C -1.384 1.576 -0.319
F -1.260 -1.671 0.304
H 0.097 -3.845 0.566
H -0.117 -3.082 2.151
H 1.490 -3.129 1.390
H 1.379 -0.547 1.885
H -0.276 0.102 1.722
H 1.556 2.319 -2.034
H 0.293 3.458 -1.544
H -0.068 2.206 -2.726
H -1.994 1.399 -1.207
H -1.628 2.573 0.050
H -1.669 0.837 0.421

Changing bonds at start, saddle and product (Å; atoms numbered as listed): C6–F9 1.40, 2.55, 3.60; C2–F9 2.93, 2.01, 1.42; O3–S5 3.19, 2.80, 2.01